Calculated relative energies of isomers, kcal/mol (gas phase, electronic energies; best shapes found; machine-learned potential)

CC1O/C(=C/Br)O/C1=C(\S)Cl < CC(O)/C(OC#CBr)=C(/S)Cl < C[C@@H]1O[C@H](Br)[C]O/C1=C(\S)Cl
0, 51 ± 1, 54 ± 1

CC(=O)[C@@H](C)[C@H](F)C(C)=S < CC(=O)C(C)/C(F)=C(/C)S < CC(=S)[C@@]1(F)[C@H](C)[C@@]1(C)O
0, 1 ± 1, 17 ± 1

O=C1OC(=S)CCC1Cl < O=C(Cl)C1CCC(=S)O1 < O=C1OC(S)=CCC1Cl < O=C(O)C(Cl)CC=C=S < OC1=C(Cl)CCC(=S)O1 < O=C=C(Cl)CCC(=O)S < O=C=C(Cl)CCC(O)=S
0, 2 ± 1, 6 ± 1, 12 ± 1, 14 ± 1, 21 ± 1, 24 ± 1

C=C(OC)C(=S)Cl < CO/C(C=S)=C\Cl < COC(=C=S)CCl < C=[O+]/C(=C/[S-])CCl
0, 4 ± 1, 11 ± 1, 36 ± 2

CCCNC(C)(C)OC=O < CCC(C=O)NC(C)(C)O < CC/C(=C\O)NC(C)(C)O
0, 3 ± 1, 14 ± 1

O=C/C(P)=C/O < O=CO/C=C\P < O=C/C=C/OP < O=CC(P)C=O < O=C[C@@H]1P[C@@H]1O ≈ O=C[C@@H]1P[C@H]1O < O[C@@H]1O[C@@H]2P[C@H]12
0, 1 ± 1, 2 ± 1, 3 ± 1, 8 ± 1, 8 ± 1, 26 ± 1

C[C@@]1([C@@H](Cl)Br)COCN1 < C=N[C@@](C)(CO)[C@@H](Cl)Br < C=C(COCN)C(Cl)Br
0, 12 ± 1, 16 ± 1

CC(=O)C(C)NC=O < C/C=N/COC(C)=O < CC(=O)/C(C)=N/CO < CC(=O)/C(C)=N\CO < CC(=O)C(C)N1CO1
0, 13 ± 1, 22 ± 1, 26 ± 1, 69 ± 1

ClC#C[C@@]12CO[C@@H](CN1)S2 < OCC1(C#CCl)NC=CS1 < SC1CNC(C#CCl)=CO1 < SC1CN=C(C#CCl)CO1 < SC1(C#CCl)COC=CN1 < ClC1=C=C2COC(CN2)S1 < [CH]SC(C#CCl)(CO)N=C
0, 1 ± 1, 2 ± 1, 3 ± 1, 7 ± 1, 15 ± 1, 64 ± 1

CC#CC1(F)N=CCC1=O < CC#CC1(F)N=CC=C1O < C/C=C1/N2C=CC(=O)C12F < O=C1C[C@@H]2CC#C[C@@]1(F)N2 < C=C=C1N2CCC(=O)C12F < C=C=C1[C@]2(F)N=CC[C@]12O < CC#C[C@@]1(F)C(=O)[C@H]2CN21
0, 6 ± 1, 10 ± 1, 23 ± 1, 27 ± 1, 31 ± 1, 34 ± 1